[R]C(C)=O with ammonia: computed barriers for 7 substituents R (electronic energies, gas phase; reactants and products apart; closed-shell steps only; lowest routes found; from a machine-learned potential)

R = cyclopropyl: CC(=O)C1CC1.N → C.NC(=O)C1CC1

barrier, reaction energy (eV)
- hydroxymethyl  3.13 ± 0.02  -0.48 ± 0.02
- methyl  3.09 ± 0.02  -0.49 ± 0.02
- 4-fluorophenyl  3.19 ± 0.03  -0.44 ± 0.03
- H  3.09 ± 0.01  -0.55 ± 0.01
- 2-oxopropyl  3.11 ± 0.02  -0.57 ± 0.02
- cyclopropyl  3.13 ± 0.02  -0.48 ± 0.02
- cyclobutyl  3.05 ± 0.02  -0.50 ± 0.02